Easiest calculated reactions found for O=CCCBr, by partner (gas phase, electronic energies; relative to separate molecules; ±0.6 kcal/mol)

- hydrogen cyanide → N=CO/C=C\CBr (barrier 37 kcal/mol, reaction energy -3 kcal/mol)
- pyrrole → O[C@@H](CCBr)[C@H]1C=CN=C1 (barrier 39 kcal/mol, reaction energy +1 kcal/mol)
- hydroxylamine → NOC(O)CCBr (barrier 33 kcal/mol, reaction energy -17 kcal/mol)
- phenol → OC(CCBr)Oc1ccccc1 (barrier 36 kcal/mol, reaction energy -13 kcal/mol)
- methanol → COC(O)CCBr (barrier 33 kcal/mol, reaction energy -16 kcal/mol)
- 1-methoxybutadiene → CO[C@@H]1C=CC[C@H](CCBr)O1 (barrier 19 kcal/mol, reaction energy -29 kcal/mol)
- silane → [SiH3]OCCCBr (barrier 37 kcal/mol, reaction energy -42 kcal/mol)
- dimethylborane → CB(C)OCCCBr (barrier 4 kcal/mol, reaction energy -57 kcal/mol)
- hydroxyborane → OBOCCCBr (barrier 13 kcal/mol, reaction energy -55 kcal/mol)
- hydrazoic acid → [N-]=[N+]=NC(O)CCBr (barrier 20 kcal/mol, reaction energy -14 kcal/mol)
- vinyl alcohol → O=CCC(O)CCBr (barrier 14 kcal/mol, reaction energy -25 kcal/mol)
- isoprene → CC1=CCOC(CCBr)C1 (barrier 26 kcal/mol, reaction energy -28 kcal/mol)
- cyclopentadiene → O=C(CCBr)C1C=CCC1 (barrier 38 kcal/mol, reaction energy -26 kcal/mol)